Calculated reactions, lowest barriers found (electronic energies, gas phase; reactants and products apart; closed-shell steps only)

# CNSC(N)(O)O

| product | reaction energy (kJ/mol) | barrier (kJ/mol) |
|---|---|---|
| C[NH2+][S-].NC(=O)O | 14 ± 2 | 48 ± 2 |
| CNSC(=O)O.N | -22 ± 2 | 152 ± 2 |
| CN.NC(=O)SO | 21 ± 2 | 195 ± 2 |
| CNSC(=N)O.O | 29 ± 2 | 236 ± 2 |

# C=C1SCC=C1F

| product | reaction energy (kJ/mol) | barrier (kJ/mol) |
|---|---|---|
| C=C/C(F)=C1/CS1 | 113 ± 2 | 227 ± 9 |
| C=CC1(F)SC1=C | 119 ± 2 | 229 ± 9 |
| C=CC1(F)CC1=S | 179 ± 2 | 250 ± 2 |
| Cc1sccc1F | -63 ± 2 | 340 ± 2 |
| C=C=C(F)/C=C\S | 154 ± 2 | 352 ± 2 |

# OCC1(Cl)CCNCO1

| product | reaction energy (kJ/mol) | barrier (kJ/mol) |
|---|---|---|
| Cl.O=CC1CCNCO1 | 79 ± 3 | 240 ± 3 |
| C=CC(Cl)(CO)OCN | 90 ± 3 | 348 ± 3 |
| C=O.ClC1CCNCO1 | 103 ± 3 | 364 ± 3 |
| OCNC/C=C(/Cl)CO | 101 ± 3 | 397 ± 3 |

# C[C@]12C=C[C@H](O1)C2=N

| product | reaction energy (kJ/mol) | barrier (kJ/mol) |
|---|---|---|
| Cc1ccco1.[C-]#[NH+] | -81 ± 2 | 83 ± 2 |

# CC(F)C#N.CON

| product | reaction energy (kJ/mol) | barrier (kJ/mol) |
|---|---|---|
| CONC(=N)C(C)F | -71 ± 2 | 195 ± 2 |

# C=CC(C)(CN)NC

| product | reaction energy (kJ/mol) | barrier (kJ/mol) |
|---|---|---|
| C/C=C(/C)NC.C=N | 72 ± 2 | 206 ± 2 |
| C/C=C(\C)NC.C=N | 69 ± 2 | 216 ± 2 |
| C=CC(C)([CH-]N)[NH2+]C | 260 ± 3 | 280 ± 3 |
| C=C/C(C)=N/C.[CH2-][NH3+] | 334 ± 2 | 290 ± 2 |
| CN[C@]1(C)[C@@H](C)[C@@H]1N | 14 ± 2 | 292 ± 2 |
| C/N=C(\C)CN.C=C | 69 ± 2 | 369 ± 2 |
| CN[C@]1(C)CN[C@@H]1C | 26 ± 2 | 395 ± 2 |
| CN[C@]1(C)CN[C@H]1C | 18 ± 2 | 395 ± 2 |

# CCC(C)(C=O)CCBr

| product | reaction energy (kJ/mol) | barrier (kJ/mol) |
|---|---|---|
| Br.C=CC(C)(C=O)CC | 87 ± 3 | 241 ± 3 |
| C/C(=C/O)CCBr.C=C | 137 ± 3 | 254 ± 3 |
| C=CBr.CC/C(C)=C/O | 141 ± 3 | 254 ± 3 |
| C=O.CC/C(C)=C/CBr | 119 ± 3 | 305 ± 3 |
| C=C(CC)CCBr.C=O | 126 ± 3 | 321 ± 3 |
| CCC(C)CCBr.[C-]#[O+] | 1 ± 3 | 346 ± 3 |
| C.CCC(=C=O)CCBr | 84 ± 3 | 352 ± 3 |

# COC1(C)NCC(=O)O1

| product | reaction energy (kJ/mol) | barrier (kJ/mol) |
|---|---|---|
| CO/C(C)=N\CC(=O)O | 11 ± 3 | 123 ± 3 |
| C=C(NCC(=O)O)OC | 51 ± 3 | 175 ± 3 |
| CC1=NCC(=O)O1.CO | 45 ± 3 | 218 ± 3 |
| C=C1NCC(=O)O1.CO | 107 ± 3 | 258 ± 3 |

# CCC(Cl)=C=O.O[C@H]1SC[C@@H]1S

| product | reaction energy (kJ/mol) | barrier (kJ/mol) |
|---|---|---|
| CC/C(Cl)=C(\O)SCC(S)C=O | -103 ± 4 | 75 ± 4 |

# C=C1C(NO)=NC/C1=C\C

| product | reaction energy (kJ/mol) | barrier (kJ/mol) |
|---|---|---|
| C=CC1=C(C)C(NO)=NC1 | -22 ± 3 | 287 ± 3 |
| C/C=C1\C=NC(NO)=C1C | 1 ± 3 | 343 ± 3 |
| C=C1/C(=N/O)N2CC12CC | 148 ± 3 | 394 ± 3 |

# OC(Br)(C=S)CS

| product | reaction energy (kJ/mol) | barrier (kJ/mol) |
|---|---|---|
| Br.O=C(C=S)CS | 65 ± 2 | 138 ± 2 |
| Br.O/C(C=S)=C\S | 37 ± 2 | 155 ± 2 |
| Br.OC(=C=S)CS | 129 ± 2 | 191 ± 2 |
| O[C@]1(Br)CS[C@H]1S | 5 ± 2 | 197 ± 9 |

# C/C=C(/COS)SC

| product | reaction energy (kJ/mol) | barrier (kJ/mol) |
|---|---|---|
| C.C=CC(=S)COS | 74 ± 2 | 288 ± 2 |
| CC(C)C(=S)COS | -11 ± 2 | 343 ± 9 |
| CC=C=COS.CS | 160 ± 2 | 375 ± 2 |